Calculated reaction energies (electronic energies, gas phase; products apart, ions in contact; closed-shell steps only; machine-learned potential)

From COCOC=O

| product | reaction energy (kcal/mol) |
|---|---|
| C=O.COC=O | +13 ± 1 |
| COC.O=C=O | -14 ± 1 |
| COCO.[C-]#[O+] | +9 ± 1 |
| O=CCOCO | +9 ± 1 |
| O=C1COCO1.[H][H] | +16 ± 1 |

From CSCOC=O

| product | reaction energy (kcal/mol) |
|---|---|
| C=[O+]C=O.C[S-] | +75 ± 2 |
| OC1CSCO1 | +3 ± 1 |
| O=CCSCO | +10 ± 1 |
| C=S.COC=O | +26 ± 1 |